Computed reactions, easiest found (electronic energies, gas phase; relative to the pair in contact; products in contact; from a machine-learned potential)

C=C.NC#[O+]

| product | barrier (kcal/mol) | reaction energy (kcal/mol) | kind |
|---|---|---|---|
| CCNC#[O+] | 17.7 ± 0.4 | -20.2 ± 0.3 | addition |
| CC1OC1=[NH2+] | 18.0 ± 0.3 | -11.0 ± 0.4 |  |
| C1C[NH2+]1.[C-]#[O+] | 48.6 ± 2.0 | -20.2 ± 0.4 |  |
| C=C[NH3+].[C-]#[O+] | 75.6 ± 0.4 | -24.4 ± 0.4 |  |